Computed reactions and their energies (electronic energies, gas phase; products apart, ions in contact; closed-shell steps only)

CC(=O)[O:3][NH:2][CH2:1]c1ccccc1 → CC(=O)[OH:3].c1ccc([CH:1]=[NH:2])cc1 (loss of acetic acid): broken C1–H4, N2–O3; formed O3–H4; ΔE = -26.2 ± 0.8 kcal/mol

* * *

CC(=O)[O:2][NH:1]C[N:3](C)C → CC([O-])=[O:2].C[N+:3]1(C)C[NH:1]1 (fragmentation): broken N1–O2; formed N1–N3; ΔE = 14.1 ± 0.6 kcal/mol

CC(=O)[O:3][NH:2][CH2:1]N(C)C → CC(=O)[OH:3].CN(C)[CH:1]=[NH:2] (loss of acetic acid): broken C1–H4, N2–O3, N2–H5; formed N2–H4, O3–H5; ΔE = -35.8 ± 0.6 kcal/mol

CC(=O)O[NH:2][CH2:1][N:3](C)C → CC(=O)O[N:2]=[CH2:1].C[NH:3]C (loss of dimethylamine): broken C1–N3, N2–H4; formed N3–H4; ΔE = 15.5 ± 0.6 kcal/mol

CN(C)CNOC([CH3:1])=[O:2] → CN(C)CNOC(=[CH2:1])[OH:2] ([1,3] hydrogen shift): broken C1–H3; formed O2–H3; ΔE = 25.0 ± 0.6 kcal/mol

C[C:2](=O)[O:1]NC[N:3](C)[CH3:4] → C[C:2](=O)[N:3](C)CN[O:1][CH3:4] (rearrangement): broken O1–C2, N3–C4; formed O1–C4, C2–N3; ΔE = -0.1 ± 0.6 kcal/mol

* * *

C#CC[CH2:1][NH:2][O:3]C(C)=[O:4] → C#CC[CH:1]=[NH:2].CC(=[O:3])[OH:4] (loss of acetic acid): broken C1–H5, N2–O3; formed O4–H5; ΔE = -23.3 ± 0.6 kcal/mol

C[C:1](ONC[CH2:3]C#[CH:4])=[O:2] → C[C:1]1([OH:2])ONC[CH:3]=C=[CH:4]1 (rearrangement): broken C3–H5; formed C1–C4, O2–H5; ΔE = 18.9 ± 0.6 kcal/mol

C#C[CH2:3][CH2:1][NH:2]OC(C)=O → C#C[CH:3]=[CH2:1].CC(=O)O[NH2:2] (fragmentation): broken C1–N2, C3–H4; formed N2–H4; ΔE = 19.9 ± 0.6 kcal/mol

* * *

C=C[CH2:1][NH:2][O:3]C(C)=[O:4] → C=C[CH:1]=[NH:2].CC(=[O:3])[OH:4] (loss of acetic acid): broken C1–H5, N2–O3; formed O4–H5; ΔE = -26.7 ± 0.6 kcal/mol

C=CCNOC([CH3:1])=[O:2] → C=CCNOC(=[CH2:1])[OH:2] ([1,3] hydrogen shift): broken C1–H3; formed O2–H3; ΔE = 25.9 ± 0.6 kcal/mol

C=CCN[O:1][C:2](=O)[CH3:3] → C=CCN[OH:1].O=[C:2]=[CH2:3] (loss of ketene): broken O1–C2, C3–H4; formed O1–H4; ΔE = 40.0 ± 0.6 kcal/mol

C=C[CH2:1][NH:2][O:3][C:4](C)=O → C=C[CH2:1][C:4](C)=O.[NH:2]=[O:3] (fragmentation): broken C1–N2, O3–C4; formed C1–C4; ΔE = 40.0 ± 2.1 kcal/mol